[4+2] cycloaddition, calculated barrier and reaction energy (gas phase, electronic energies; relative to separate molecules; from a machine-learned potential, ±0.8 kcal/mol)

barrier, reaction energy in kcal/mol
- C#CC1=CC1.CC1(PO)C=N1 → C[C@]1(PO)[C@@H]2[C@H]3CC3=C=CN21: 22.0, -33.2
- C=CC(=C)F.N#CCSC=O → N#CCSC1CC=C(F)CO1: 34.3, -18.2
- O=C(Br)C(O)F.S=C1COC1=S → O[C@H](F)[C@]1(Br)OSC2=C(OC2)S1: 26.4, 16.0
- C=C=C/C=C\N.C=C=C1OS1 → C=C1C=CC(N)/C(=C2\OS2)C1: 14.6, -71.8
- C=C(C=N)CC.CCCC(=O)F → CCCC1(F)NC=C(CC)CO1: 27.6, -11.8
- C#CC(N)=C=N.C=C(C)C(=O)S → C=C(C)C1(S)C=C=C(N)C(=N)O1: 27.3, -18.9
- C=C=C=CSS.C=CC1(N)OS1 → N[C@]1([C@@H]2CC#C[C@H](SS)C2)OS1: 28.2, -13.8
- C=C(F)C#CC.CO[Si]1(O)C=C1 → CO[Si@]1(O)[C@H]2C(C)=C=C(F)C[C@H]21: 29.0, -25.7
- C#C/C(F)=C/N.OC1=NCC1Cl → N[C@H]1C(F)=C=C[C@@]2(O)[C@H](Cl)CN12: 27.4, -6.2
- C/C=C(\O)[SiH3].N=CC(=S)Cl → C[C@H]1NC=C(Cl)S[C@]1(O)[SiH3]: 17.7, -31.6